O=C(O)CBr with 6 partners: lowest computed barriers found (gas phase, electronic energies; reactants and products apart; machine-learned potential)

| partner | products | barrier (eV) | reaction energy (eV) |
|---|---|---|---|
| hydrazine | NN.OC(O)=CBr | 1.26 ± 0.02 | +0.96 ± 0.02 |
| isoprene | C=CC(C)(C)OC(=O)CBr | 1.33 ± 0.03 | -0.55 ± 0.03 |
| phenol | O=C1C=CC=CC1C(O)(O)CBr | 1.35 ± 0.04 | +0.55 ± 0.04 |
| silane | OC(CBr)O[SiH3] | 1.66 ± 0.02 | -1.27 ± 0.02 |
| methanethiol | CSC(O)(O)CBr | 1.71 ± 0.02 | -0.05 ± 0.02 |
| methyl azide | CN1N=NC(O)(CBr)O1 | 1.74 ± 0.03 | +1.05 ± 0.03 |